[1,3] hydrogen shift, calculated barrier and reaction energy (electronic energies, gas phase; closed-shell steps only)

(barrier, reaction energy; eV)
C=C[CH+]C1CO1>>C=CCC1C=[O+]1  1.97 ± 0.01  0.38 ± 0.01
CS(=O)CC(=O)OC(=O)Cc1ccncc1>>[CH2-][S+](O)CC(=O)OC(=O)Cc1ccncc1  2.28 ± 0.05  1.30 ± 0.05
COC(=O)CC(=O)OC(=O)CC(C)=O>>COC(=O)CC(=O)OC(=O)/C=C(/C)O  2.72 ± 0.02  -0.13 ± 0.02
COCC(=O)OC(=O)CS(C)(=O)=O>>COCC(=O)O/C(O)=C\S(C)(=O)=O  3.00 ± 0.04  0.70 ± 0.04
CCC(=O)OC(C)=O>>C=C(O)OC(=O)CC  3.24 ± 0.01  0.89 ± 0.01
O=CC1CN1CCBr>>O/C=C1\CN1CCBr  3.28 ± 0.03  0.89 ± 0.02